Isomers by computed energy, kcal/mol (gas phase, electronic energies; best shapes found; ±0.5 kcal/mol)

Cc1cn[nH]c1[SiH3]  0
Cc1c[nH]nc1[SiH3]  1
CC1=C([SiH3])N=NC1  26
Cc1[c-][n+]([SiH3])[nH]c1  39
CC1=CNNC1=[SiH2]  47
CC1=C2[SiH2]N2NC1  60
CC1=[C-][NH2+]N=C1[SiH3]  71